[1,4] shift of a group: 8 computed examples (gas phase, electronic energies; closed-shell steps only; from a machine-learned potential, ±3 kJ/mol)

(barrier, reaction energy; kJ/mol)
- B/C(=N\CC)[SiH2]C → C=[N+]=C([BH2-]C)[SiH2]C: 172, +38
- C=C(F)N(C#CF)CCl → C=C=[N+]([C-]=C(F)F)CCl: 263, +126
- CC(CCC#N)N=[N+]=[N-] → C/C=N/N=N\CCC#N: 316, +75
- CC(CCC1CC1)C(=O)N=[N+]=[N-] → CC(CCC1CC1)/N=N\N=C=O: 320, +67
- CCC(C)C(=O)N=[N+]=[N-] → CCC(C)/N=N\N=C=O: 320, +64
- CC(CCCN)C(=O)N=[N+]=[N-] → CC(CCCN)/N=N\N=C=O: 322, +65
- CC(CCC(N)=O)C(=O)N=[N+]=[N-] → CC(CCC(N)=O)/N=N\N=C=O: 325, +74
- CC(CCCO)C(=O)N=[N+]=[N-] → CC(CCCO)/N=N\N=C=O: 346, +64